Lowest calculated barriers found (gas phase, no zero-point energy; reactants and products apart; machine-learned potential, ±0.6 kcal/mol)

Reactions of COC[SiH2]Cl.c1cc[nH]c1

| product | barrier (kcal/mol) | reaction energy (kcal/mol) |
|---|---|---|
| COC[Si@H](Cl)[C@@H]1C=CCN1 | 35.2 | -1.0 |
| COC.Cl[SiH2]n1cccc1 | 58.4 | -16.1 |

* * *

Reactions of Br.O=C(O)C[SiH2]Cl

| product | barrier (kcal/mol) | reaction energy (kcal/mol) |
|---|---|---|
| OC(O)(Br)C[SiH2]Cl | 16.8 | 5.3 |
| O.O=C(Br)C[SiH2]Cl | 30.0 | 8.0 |
| O=C(O)C[SiH](Cl)Br.[H][H] | 30.6 | -19.3 |

* * *

Reactions of CCO.Cl[SiH2]C1CO1

| product | barrier (kcal/mol) | reaction energy (kcal/mol) |
|---|---|---|
| CCO[Si@H](Cl)[C@H]1CO1.[H][H] | 31.6 | -23.0 |
| CC[OH+][SiH](Cl)[CH-]CO | 55.9 | -9.6 |

* * *

Reactions of NCC(F)[SiH3].S=C1CC=CS1

| product | barrier (kcal/mol) | reaction energy (kcal/mol) |
|---|---|---|
| NC[C@H](F)[SiH2]S[C@@H]1CC=CS1 | 26.9 | -33.6 |
| F[C@H]([SiH3])CN[C@@H]1CCC(=S)S1 | 51.8 | -16.9 |